Isomers, calculated energies in kcal/mol (gas phase, no zero-point energy; best shapes found; machine-learned potential, ±0.6 kcal/mol)

isomer,energy
C#CN1CCN=C(CC)C1,0
C#CN(C=C)CC(=N)CC,11
C=CN1[C]CN/C(=C/C)C1,20

isomer,energy
C=C=C1SCCC1(O)C=C,0
C=C=C(SCC)C(=O)C=C,6
O/C1=C\CCC#CSCC1,6
C=CC(=S)C(O)(C=C)C=C,7
C=C=CSCCC(=O)C=C,9

isomer,energy
O=C1[C@@H](F)CO[C@@]1(O)Br,0
O=C(Br)C(=O)C(F)CO,1
O=C(Br)/C(O)=C(\F)CO,7

isomer,energy
C=CN(C)C(O)(C=O)CO,0
CN1CCC(C(=O)CO)O1,18
C=CN(C)O/C=C(\O)CO,45

isomer,energy
CCC1CCC/C1=N/N,0
CCC1CCC=C1NN,8
CCC1CCC/C1=[NH+]\[NH-],22
C=C/C(NN)=C(\C)CC,25

isomer,energy
C[C@@H]1CC(=S)C[C@H]1F,0
C[C@@H]1CCC(=S)[C@@H]1F,4
C/C=C/C(=S)CCF,16
CC1C=C(CCF)S1,20
CC/C=C1/SC1CF,28